Lowest calculated barriers found (electronic energies, gas phase; reactants and products apart; closed-shell steps only)

product, reaction energy, barrier (kJ/mol)

CS/C(CO)=N/CO
C=O.CSC(=N)CO	64 ± 2	194 ± 2  (loss of formaldehyde)
C=N/C(=C\O)SC.O	37 ± 2	255 ± 2  (loss of water)
CN(CO)C(=S)CO	-41 ± 2	271 ± 2  ([1,3] shift of a group)
C=O.CS/C=N/CO	86 ± 2	382 ± 3  (loss of formaldehyde)
C=S.OC/C=N\CO	148 ± 2	468 ± 2

---

C=CC(N)=C=O.Cc1nc(P)co1
CC1=NC(=P)C(CCC(N)=C=O)O1	-71 ± 4	135 ± 4  (addition)

---

N/N=C1\NCCCC1=O
N/N=C1\NCCC=C1O	-5 ± 3	285 ± 3  ([1,3] hydrogen shift)
C=CCC(=O)C(=N)NN	62 ± 3	314 ± 9
C=N/C(=N\N)C(=O)CC	55 ± 3	454 ± 3

---

CC[C@@H](F)[C@@H](COC)NC
CC/C=C(\COC)NC.F	40 ± 3	265 ± 3  (loss of hydrogen fluoride)
CCC(F)[CH-][NH+](C)COC	218 ± 3	421 ± 3  ([1,2] shift of a group)
CCC[C@@H](F)[C@@H](CO)NC	-36 ± 3	466 ± 3

---

CCN1CN1C.N#CCC(=O)O
C=NCC.CNOC(=O)CC#N	51 ± 4	175 ± 4

---

CCSCC1=CCC1
C=CC(=C)CSCC	-37 ± 2	154 ± 3  (ring opening)
C=C1CCC1.CC=S	90 ± 2	181 ± 3

---

CPCC1=CCN=C1
CPCC1=CN=CC1	5 ± 2	121 ± 2  ([1,5] hydrogen shift)
CPCc1cc[nH]c1	-59 ± 2	143 ± 2  ([1,5] hydrogen shift)
C=C1C=NCC1.C=P	137 ± 2	198 ± 2
CP1CC12C=NCC2	5 ± 2	221 ± 9
C1=C2CPCC2CN1	-13 ± 2	343 ± 2

---

CC#C[C@@]1(C)O[C@H]1Cl
CC#CC(C)(Cl)C=O	-76 ± 2	148 ± 2
C=C(C#CC)C(O)Cl	-59 ± 2	232 ± 3
C=C=C=C(C)C(O)Cl	-19 ± 2	243 ± 2

---

C=C(O)/C=C/SP
OC1=CC(SP)C1	39 ± 2	166 ± 2  (ring closure (ring of 4))
CC(=O)/C=C/SP	-44 ± 2	235 ± 2  ([1,3] hydrogen shift)
O=C1CC1CSP	76 ± 2	255 ± 2
C#C/C=C/SP.O	132 ± 2	351 ± 2  (loss of water)

---

COC(Cl)(C=O)C=O
CO/C(Cl)=C\OC=O	-5 ± 2	227 ± 3  ([1,3] shift of a group)
COC(=C=O)C=O.Cl	76 ± 2	247 ± 2  (loss of hydrogen chloride)
COC(Cl)C(=O)C=O	0 ± 2	250 ± 2
C=O.O=C/C(Cl)=C\O	65 ± 2	252 ± 2  (loss of formaldehyde)
C=O.O=C/C(Cl)=C/O	35 ± 2	258 ± 3  (loss of formaldehyde)
CCl.O=CC(=O)C=O	45 ± 2	293 ± 3  (loss of chloromethane)
C=O.O=CC1(Cl)CO1	133 ± 2	358 ± 2  (loss of formaldehyde)

---

COC(=S)S.COCP(C)N
COC.COC(=S)SP(C)N	-45 ± 3	224 ± 3
CO.COC(=S)SCP(C)N	-43 ± 3	239 ± 9
COCP(C)NSC(S)OC	30 ± 3	291 ± 3  (addition)

---

CN1C=CCC1=C=N
Cn1cccc1C=N	-170 ± 2	245 ± 2  ([1,3] hydrogen shift)
CN1C=CCC12C=N2	43 ± 2	255 ± 2
C[N+]1=CCC[C-]1C#N	-37 ± 2	265 ± 2  ([1,5] hydrogen shift)